Computed reactions, easiest found (gas phase, electronic energies; products apart; ±0.7 kcal/mol)

Reactions of C=C(/N=C\SCC)C(C)N
- CCS[C@H]1CC([C@H](C)N)=N1: barrier 45.0 kcal/mol   ΔE 5.2 kcal/mol
- C=C.C=C(NC=S)C(C)N: barrier 60.8 kcal/mol   ΔE 16.1 kcal/mol
- C=CC(=C)/N=C\SCC.N: barrier 71.8 kcal/mol   ΔE 13.8 kcal/mol
- CCS/C=N\[C@]1(C)N[C@@H]1C: barrier 73.2 kcal/mol   ΔE 8.0 kcal/mol